[1,3] hydrogen shift: 15 computed examples (gas phase, electronic energies; closed-shell steps only; machine-learned potential)

barrier in kcal/mol
NC(=O)C(CO)CO | NC(O)=C(CO)CO | 70.5 ± 0.6
C=C1NC(O)C=C(S)O1 | CC1=NC(O)C=C(S)O1 | 57.8 ± 0.6
C=C(N)C=C=CC | CC=C=CC(C)=N | 64.4 ± 0.5
CC(=O)[C@@H](C)[C@H]1ONCN1N | C=C(O)[C@@H](C)[C@H]1ONCN1N | 73.4 ± 0.8
OC1=C2OCC(O1)S2 | O=C1O[C@@H]2CO[C@H]1S2 | 15.1 ± 0.6
C=C(NC)N(C)/C=C/C | C=C([N-]C)[NH+](C)/C=C/C | 50.4 ± 0.6
CC[C@@H](F)[C@](C)(CN)NC | CC[C-](F)C(C)(CN)[NH2+]C | 68.9 ± 0.7
NCC1C(N)=NN1S | NCC1C(N)=[NH+]N1[S-] | 36.3 ± 0.6
O=C=C1CCCC1=O | O=C=C1CCC=C1O | 76.0 ± 0.4
C[C@@H](N)C(=O)[C@@H](P)C=O | C/C(N)=C(\O)C(P)C=O | 73.2 ± 0.6
O=C1ON2CCC12 | OC1=C2CCN2O1 | 96.0 ± 0.5
C=CN/N=C(\O)C(C)(N)Br | C/C=N/N=C(\O)C(C)(N)Br | 62.2 ± 0.7
BC[C@@H](OC)[C@@H](N)CC | BC[C-](OC)C([NH3+])CC | 75.7 ± 0.6
CC(C=O)C(=O)F | C/C(C=O)=C(/O)F | 68.2 ± 0.5
C/N=C(\C)[Si@@H](S)[C@@H](C)Cl | CN/C(C)=[Si](/S)C(C)Cl | 46.9 ± 0.6